Computed reactant, transition state and product (gas phase, electronic energies; machine-learned potential, ±1.4 kJ/mol)

CC(C)(C)/C=C\C=[OH+] → C[C+](C)C(C)/C=C\O ([1,2] shift of a group)

Reactant (Å):
C -0.17 0.77 0.93
C 0.17 -0.01 2.01
C 0.66 -1.31 2.07
O 0.93 -2.04 1.04
C -0.21 0.53 -0.54
C -1.11 -0.67 -0.88
C -0.79 1.79 -1.20
C 1.22 0.31 -1.06
H -0.47 1.77 1.23
H 0.07 0.44 2.99
H 0.86 -1.75 3.04
H 1.28 -2.91 1.28
H -1.17 -0.75 -1.96
H -0.74 -1.61 -0.49
H -2.12 -0.51 -0.50
H -1.80 1.98 -0.85
H -0.17 2.66 -1.00
H -0.84 1.64 -2.28
H 1.69 -0.58 -0.65
H 1.16 0.20 -2.14
H 1.85 1.17 -0.85

Transition state (Å), 47 kJ/mol above it:
C 0.09 0.80 0.73
C 0.36 -0.06 1.87
C 0.75 -1.34 1.96
O 0.99 -2.14 0.91
C -0.56 0.56 -0.49
C -1.16 -0.76 -0.87
C -1.07 1.75 -1.26
C 1.24 0.48 -0.70
H 0.23 1.85 0.95
H 0.30 0.46 2.81
H 0.91 -1.77 2.94
H 1.32 -2.99 1.21
H -1.07 -0.93 -1.94
H -0.72 -1.59 -0.33
H -2.22 -0.70 -0.63
H -2.10 1.92 -0.97
H -0.50 2.65 -1.05
H -1.05 1.55 -2.33
H 1.59 -0.52 -0.49
H 1.06 0.64 -1.77
H 1.90 1.27 -0.36

Product (Å), at 25 kJ/mol:
C 0.25 0.83 0.45
C 0.25 0.04 1.73
C 0.68 -1.21 1.90
O 1.15 -1.97 0.88
C -0.74 0.51 -0.56
C -1.36 -0.80 -0.61
C -1.09 1.51 -1.57
C 1.56 0.63 -0.44
H 0.23 1.90 0.66
H -0.12 0.55 2.60
H 0.66 -1.67 2.88
H 1.51 -2.80 1.22
H -1.93 -0.98 -1.52
H -0.62 -1.58 -0.42
H -2.03 -0.84 0.26
H -2.16 1.72 -1.41
H -0.53 2.44 -1.50
H -1.04 1.08 -2.57
H 1.61 -0.36 -0.88
H 1.63 1.40 -1.20
H 2.38 0.73 0.27

Changing bonds at start, saddle and product (Å; atoms numbered as listed): C5–C8 1.54, 1.81, 2.31; C1–C8 2.47, 1.87, 1.59